Isomers by computed energy, kJ/mol (gas phase, electronic energies; best shapes found; machine-learned potential)

isomer,energy
CC1=C(CF)C(=S)C1O,0
C/C(=C\O)C(=C=S)CF,5 ± 3
C[C@]12O[C@H]1C(=S)[C@@H]2CF,74 ± 3
CC1=C(CF)C(SO)=C1,210 ± 3

---

isomer,energy
C=C=C(C)/C(SC)=C(\C)O,0
C=C/C(C)=C(/S)C(=C)OC,4 ± 3
C=C1C(C)=C(S)C1(C)OC,27 ± 3
C=C=C(C)/C(S)=C(\C)OC,70 ± 3

---

isomer,energy
CC(C)=NS[C@@H]1C=C(Br)[C@H]1C,0
CC1=C[C@@H]2N(S)C(C)(C)[C@]12Br,57 ± 9
C[C@H]1C=C[C@]1(Br)C(C)(C)N=S,100 ± 9

---

isomer,energy
Br[C@]12C=NC[C@H]1CBC2,0
BrC1=NC[C@H]2CBC[C@@H]12,0
Br[C@H]1N=C[C@H]2CBC[C@@H]21,57 ± 3
C=NC(Br)C1=CCBC1,79 ± 3
B/C=C(\C=C)C(Br)N=C,188 ± 3

---

isomer,energy
CC(/N=C/N)OC=S,0
CC(/N=C\N)OC=S,10 ± 2
N/C=N/CCOC=S,25 ± 2
NCN1CC1OC=S,137 ± 2
C1OC2CN2CNS1,159 ± 2
[CH2-]/[N+](=C\OC=S)CN,255 ± 2

---

isomer,energy
O=CC#CCF,0
C#C/C(F)=C/O,11 ± 2
C#C/C(O)=C\F,29 ± 2
OC=C=C=CF,60 ± 2

---

isomer,energy
CC1=CCC(=O)C(C)=C1,0
C=C1C=C(C)C(=O)CC1,7 ± 2
C=C1C=C(C)CCC1=O,18 ± 2
C=C1C=C(C)[C@H]2C[C@@]12O,122 ± 2
C=C/C(C)=C\C(=C)C=O,126 ± 2
CC12C=C(C1)C(=O)CC2,255 ± 2

---

isomer,energy
N=N/C(S)=C(\O)C=S,0
N=[NH+]C(=S)/C(O)=C\[S-],6 ± 9
OC1=C([S-])N=[NH+]C1S,11 ± 9
N=NC(=S)/C(O)=C\S,17 ± 2

---

isomer,energy
C=C(CO)PO,0
C/C(CO)=[PH+]/[O-],13 ± 2
CC1(O)COP1,19 ± 2
CC1(CO)OP1,32 ± 2
C/C(CO)=[O+]/[PH-],158 ± 2

---

isomer,energy
CCSCC(=S)Cl,0
C[C@H]1SC[C@@]1(S)Cl,3 ± 2
CCS/C=C(/S)Cl,18 ± 2